Calculated reactions, lowest barriers found (electronic energies, gas phase; reactants and products apart; closed-shell steps only)

From CO[C@@H](C(C)C)[C@](C)(N)Cl
* COC(C(C)=N)C(C)C.Cl, Ea = 73 ± 3 kJ/mol; ΔE = 48 ± 3 kJ/mol
* C.CO/C(=C(\N)Cl)C(C)C, Ea = 510 ± 3 kJ/mol; ΔE = 92 ± 3 kJ/mol

From COC(C)(C)OC
* C=C(C)OC.CO, Ea = 273 ± 1 kJ/mol; ΔE = 85 ± 1 kJ/mol
* CC(C)=O.COC, Ea = 326 ± 1 kJ/mol; ΔE = 38 ± 1 kJ/mol
* C.C=O.CC(C)=O, Ea = 379 ± 1 kJ/mol; ΔE = 53 ± 1 kJ/mol
* C.C=C(OC)OC, Ea = 406 ± 8 kJ/mol; ΔE = 96 ± 1 kJ/mol

From C1=NP1.CC(O)(Cl)C=O
* C[C@@](O)(Cl)[C@H](O)N1C=P1, Ea = 119 ± 3 kJ/mol; ΔE = -6 ± 3 kJ/mol
* C=NPOC(C)(Cl)C=O, Ea = 207 ± 3 kJ/mol; ΔE = -150 ± 3 kJ/mol

From C/C=C1/NN1C.Fc1ccc(Cl)o1
* C[C@H]1[C@@]2(F)C=C[C@](Cl)(O2)[C@]12NN2C, Ea = 85 ± 4 kJ/mol; ΔE = -129 ± 4 kJ/mol
* C[C@@H](C1=NN1C)[C@H]1C=C(F)O[C@@H]1Cl, Ea = 150 ± 4 kJ/mol; ΔE = -68 ± 4 kJ/mol
* C=C[C@@]1([C@@H]2C=C(Cl)O[C@H]2F)NN1C, Ea = 176 ± 4 kJ/mol; ΔE = -107 ± 4 kJ/mol

From S=CC(=S)N1CC1
* S=CC1=NCCS1, Ea = 176 ± 2 kJ/mol; ΔE = -135 ± 2 kJ/mol
* C1CSC2SC2=N1, Ea = 200 ± 2 kJ/mol; ΔE = -46 ± 2 kJ/mol
* S=C=C(S)N1CC1, Ea = 240 ± 9 kJ/mol; ΔE = 66 ± 2 kJ/mol
* C1=NC1.S=C=CS, Ea = 266 ± 2 kJ/mol; ΔE = 178 ± 2 kJ/mol

From COC(CCC(=O)O)OC
* CO[C@@H]1CC[C@](O)(OC)O1, Ea = 288 ± 2 kJ/mol; ΔE = 29 ± 2 kJ/mol
* COC(CC=C(O)O)OC, Ea = 325 ± 2 kJ/mol; ΔE = 93 ± 2 kJ/mol
* CCC(OC)OC.O=C=O, Ea = 330 ± 2 kJ/mol; ΔE = -13 ± 2 kJ/mol
* COC(CC=C=O)OC.O, Ea = 335 ± 2 kJ/mol; ΔE = 164 ± 2 kJ/mol
* C=O.COCCCC(=O)O, Ea = 337 ± 2 kJ/mol; ΔE = 72 ± 2 kJ/mol
* C=C(O)O.C=C(OC)OC, Ea = 339 ± 2 kJ/mol; ΔE = 204 ± 2 kJ/mol
* C.COC(=O)CCC(=O)O, Ea = 415 ± 2 kJ/mol; ΔE = -84 ± 2 kJ/mol
* COC(C)(CC(=O)O)OC, Ea = 439 ± 2 kJ/mol; ΔE = 8 ± 2 kJ/mol